Easiest reactions found, calculated (electronic energies, gas phase; reactants and products apart; closed-shell steps only)

Reactions of CC(C)(CO)OP
- C=C(C)CO.OP: reaction energy +18.6 ± 0.5 kcal/mol, barrier 56.5 ± 0.5 kcal/mol
- CC1(C)COPO1.[H][H]: reaction energy -0.8 ± 0.5 kcal/mol, barrier 58.2 ± 0.5 kcal/mol  (loss of hydrogen)
- CC(C)=CO.OP: reaction energy +14.3 ± 0.5 kcal/mol, barrier 62.0 ± 0.5 kcal/mol
- CC(C)C(O)OP: reaction energy -6.0 ± 0.5 kcal/mol, barrier 80.4 ± 0.5 kcal/mol
- CC(C)(C=O)OP.[H][H]: reaction energy +27.6 ± 0.5 kcal/mol, barrier 95.0 ± 0.5 kcal/mol  (loss of hydrogen)
- C=O.CC(C)OP: reaction energy +20.3 ± 0.5 kcal/mol, barrier 96.8 ± 0.5 kcal/mol  (loss of formaldehyde)

Reactions of CCC(F)(C#N)OC(=S)Cl
- C/C=C(\F)C#N.O=C(S)Cl: reaction energy +3.9 ± 0.7 kcal/mol, barrier 39.4 ± 0.7 kcal/mol
- CCC(F)=C=NSC(=O)Cl: reaction energy +21.8 ± 0.7 kcal/mol, barrier 41.8 ± 0.7 kcal/mol  ([3,3] sigmatropic shift)
- C/C=C(\F)C#N.OC(=S)Cl: reaction energy +12.0 ± 0.7 kcal/mol, barrier 62.7 ± 0.7 kcal/mol
- C/C=C(/C#N)OC(=S)Cl.F: reaction energy +11.2 ± 0.7 kcal/mol, barrier 66.9 ± 0.7 kcal/mol  (loss of hydrogen fluoride)
- CCC(=O)F.N#CC(=S)Cl: reaction energy -0.8 ± 0.7 kcal/mol, barrier 72.7 ± 0.7 kcal/mol
- N#C[C@@]1(F)CC[C@](S)(Cl)O1: reaction energy -9.7 ± 0.7 kcal/mol, barrier 74.2 ± 0.7 kcal/mol
- C=C.N=C=C(F)OC(=S)Cl: reaction energy +68.5 ± 0.7 kcal/mol, barrier 78.0 ± 0.7 kcal/mol  (loss of ethylene)

Reactions of CC/N=C/ON.CN(C=O)C=O
- C/C=N/C(ON)OCN(C)C=O: reaction energy 0.0 ± 0.8 kcal/mol, barrier 42.0 ± 0.9 kcal/mol  (addition)
- CC/N=C(/ON)C(O)N(C)C=O: reaction energy -5.3 ± 0.8 kcal/mol, barrier 67.2 ± 0.9 kcal/mol  (addition)
- CC/N=C/CN(C=O)C=O.NO: reaction energy -0.5 ± 0.8 kcal/mol, barrier 75.4 ± 0.9 kcal/mol

Reactions of CC1=C[C@@H](C=O)[C@@H](CN)S1
- CC1=C[C@H]2[C@H](O)NC[C@H]2S1: reaction energy -6.9 ± 0.7 kcal/mol, barrier 51.5 ± 0.7 kcal/mol
- C/C(=C/C=C/O)S/C=C\N: reaction energy +16.6 ± 0.7 kcal/mol, barrier 57.5 ± 0.7 kcal/mol
- CC1=[S+]C(CN)/C(=C/[O-])C1: reaction energy +50.9 ± 2.1 kcal/mol, barrier 64.4 ± 2.1 kcal/mol  ([1,2] hydrogen shift)
- C=C1SC(C)=CC1C=O.N: reaction energy +12.3 ± 0.7 kcal/mol, barrier 67.5 ± 0.7 kcal/mol  (loss of ammonia)
- CC(=S)CC(C=O)/C=C\N: reaction energy +10.5 ± 0.8 kcal/mol, barrier 70.3 ± 2.1 kcal/mol
- CC(=S)/C=C(/C=O)CCN: reaction energy +12.8 ± 0.8 kcal/mol, barrier 72.5 ± 0.8 kcal/mol
- C=N.CC1=CC(C=O)CS1: reaction energy +23.4 ± 0.7 kcal/mol, barrier 108.5 ± 0.7 kcal/mol

Reactions of C1CPCNN1.NC(N)C(=O)S
- NC(N)C(=O)N1CCPCN1.S: reaction energy -13.2 ± 0.8 kcal/mol, barrier 18.7 ± 0.9 kcal/mol
- NC(N)C(=O)N1CPCCN1.S: reaction energy -10.1 ± 0.9 kcal/mol, barrier 21.5 ± 0.8 kcal/mol

Reactions of CCC1=C(Br)C(=O)C1
- C=C(CC)C(Br)=C=O: reaction energy +6.4 ± 0.6 kcal/mol, barrier 29.9 ± 0.6 kcal/mol  (ring opening)
- CC/C(C=C=O)=C\Br: reaction energy +1.2 ± 0.6 kcal/mol, barrier 81.8 ± 0.6 kcal/mol
- CCC1=C(Br)C(O)=C1: reaction energy +49.4 ± 0.6 kcal/mol, barrier 93.0 ± 0.6 kcal/mol  ([1,3] hydrogen shift)
- OC1=C(Br)C2(CC2)C1: reaction energy +23.7 ± 0.6 kcal/mol, barrier 100.8 ± 0.6 kcal/mol